Loss of hydrogen chloride: 6 computed examples (gas phase, no zero-point energy; products apart; closed-shell steps only; from a machine-learned potential, ±0.02 eV)

(reaction energy, barrier; eV)
CCO/N=C(\C)C(C)Cl | C=C/C(C)=N/OCC.Cl | 0.78 | 2.31
CO[C@H](P)[C@@H](C)Cl | C/C=C(\P)OC.Cl | 0.64 | 2.38
CC(Cl)CCCF | C=CCCCF.Cl | 0.93 | 2.47
C=C(F)CC(C)Cl | C=C(F)/C=C/C.Cl | 0.69 | 2.49
C[C@]1(O)N[C@H](Cl)[C@]1(C)Cl | C=C1[C@@H](Cl)N[C@]1(C)O.Cl | 0.86 | 2.88
CC/C(=C\SCCl)OC | COC1=CSCC1C.Cl | -0.08 | 3.22